Calculated reaction path (electronic energies, gas phase; ±0.7 kcal/mol)

N#CC1=CC(O)(Cl)C1=O → N#CC(=C=O)/C=C(\O)Cl (ring opening)

Reactant (Å):
N 1.589 0.469 -3.256
C 1.092 0.368 -2.215
C 0.492 0.212 -0.939
C -0.331 0.984 -0.197
C -0.422 0.026 0.966
O -1.689 -0.432 1.214
Cl 0.378 0.620 2.450
C 0.526 -0.874 0.101
O 1.005 -1.953 0.227
H -0.782 1.952 -0.348
H -1.641 -1.143 1.861

Transition state (Å), 34 kcal/mol above it:
N 0.663 0.217 -3.505
C 0.553 0.166 -2.352
C 0.453 0.122 -0.937
C -0.045 1.034 0.011
C -0.472 0.247 1.103
O -1.598 -0.523 1.004
Cl -0.189 0.868 2.710
C 0.797 -0.907 -0.066
O 1.442 -1.810 0.301
H 0.109 2.106 0.017
H -1.496 -1.291 1.578

Product (Å), at -4 kcal/mol:
N 0.866 0.905 -3.305
C 0.621 0.454 -2.265
C 0.315 -0.058 -0.972
C -0.038 0.859 0.114
C -0.384 0.446 1.332
O -0.406 -0.874 1.633
Cl -0.805 1.516 2.606
C 0.378 -1.389 -0.859
O 0.455 -2.537 -0.825
H -0.002 1.913 -0.105
H -0.784 -1.006 2.506

Bond lengths, start to saddle to product (Å; atoms in order): C5–C8 1.57, 2.07, 2.96


CC(=O)NC1=CC(CO)C1 → C=C(/C=C\CO)NC(C)=O (ring opening)

Reactant (Å):
C -0.010 -1.105 -1.006
C -0.275 -0.274 0.017
C -0.252 0.983 -0.808
C 0.073 0.036 -2.008
N -0.509 -0.471 1.369
C -0.828 0.529 2.257
C -1.002 0.076 3.685
O -0.938 1.690 1.924
C 1.427 0.272 -2.641
O 1.779 -0.750 -3.564
H 0.081 -2.178 -1.093
H -1.201 1.509 -0.875
H 0.532 1.695 -0.551
H -0.700 0.019 -2.778
H -0.459 -1.413 1.715
H -1.831 0.622 4.122
H -0.100 0.329 4.240
H -1.178 -0.995 3.775
H 1.422 1.198 -3.213
H 2.183 0.362 -1.853
H 1.852 -1.572 -3.075

Transition state (Å), 36 kcal/mol above it:
C -0.585 -0.959 -1.133
C -0.482 -0.045 -0.111
C -0.449 1.241 -0.717
C -0.117 -0.245 -2.277
N -0.334 -0.313 1.250
C -0.661 0.559 2.266
C -0.506 -0.009 3.655
O -1.011 1.702 2.065
C 1.323 0.151 -2.450
O 2.013 -0.833 -3.219
H -1.045 -1.939 -1.119
H -1.297 1.518 -1.320
H 0.117 2.065 -0.297
H -0.609 -0.397 -3.240
H -0.091 -1.253 1.506
H -1.283 0.410 4.285
H 0.458 0.304 4.053
H -0.557 -1.095 3.680
H 1.419 1.070 -3.024
H 1.799 0.293 -1.478
H 1.964 -1.661 -2.735

Product (Å), at -5 kcal/mol:
C -0.691 -0.640 -1.130
C -0.482 0.391 -0.102
C -0.338 1.695 -0.382
C -0.022 -0.759 -2.283
N -0.493 -0.154 1.197
C -0.502 0.516 2.394
C -0.528 -0.376 3.612
O -0.480 1.726 2.487
C 1.120 0.085 -2.756
O 2.121 -0.716 -3.374
H -1.462 -1.373 -0.910
H -0.412 2.004 -1.412
H -0.194 2.431 0.388
H -0.295 -1.562 -2.958
H -0.509 -1.156 1.246
H -1.338 -0.046 4.259
H 0.406 -0.247 4.154
H -0.661 -1.430 3.377
H 0.787 0.775 -3.531
H 1.531 0.678 -1.937
H 2.505 -1.278 -2.698

Changing bonds at start, saddle and product (Å; atoms numbered as listed): C3–C4 1.56, 2.18, 3.12